Isomers, calculated energies in kJ/mol (electronic energies, gas phase; best shapes found; ±3 kJ/mol)

C=C1C[C@H]2C(=O)NC(=O)[C@H]2S1  0
O=C1NC2=C(CC=CO2)C1S  121
C#CC[C@H]1C(=O)NC(=O)[C@H]1S  139
C=C1C[C@H]2C(=O)N1C(=O)[C@H]2S  198
C#CC[C@H]1C(O)=NC(=O)[C@H]1S  207
C#CCC(C(N)=O)C(S)=C=O  256

---

CNC(=O)OCN(C)C#N  0
CNC(=O)CN(C#N)CO  27
CNC1(O)CN(C#N)CO1  74
C=NCC(O)(NC)OC#N  139

---

CNC(C)(Cl)C(C)=N  0
C/N=C(\C)C(C)(N)Cl  0
C/N=C(/C)C(C)(N)Cl  24
C=C(Cl)C(C)(N)NC  50
CN1[C@](C)(N)[C@@]1(C)Cl  75

---

CC/C=N/CC  0
C/C=C/NCC  16
CCNC1CC1  64